Calculated relative energies of isomers, kcal/mol (gas phase, no zero-point energy; best shapes found; ±0.6 kcal/mol)

CNCSCOC=O < CN[C@@H]1SCO[C@@H]1O < CNC(C=O)SCO
0.0, 5.2, 9.6